Loss of acetaldehyde, calculated (electronic energies, gas phase; products apart; closed-shell steps only; ±0.03 eV)

(reaction energy, barrier; eV)
CC(O)N1CCC=C1Br → BrC1=NCCC1.CC=O: 0.29, 1.88
C=COC(C)(CCC)ON → CC/C=C(\C)ON.CC=O: 0.52, 1.95
CC(C)[C@@H](F)O[C@@H](C)O → CC(C)C(O)F.CC=O: 0.60, 2.11
CC(O)C(C)(C)CC=O → CC(C)CC=O.CC=O: 0.60, 3.96
C[C@@H](O)C[C@@H](F)[C@@H](F)CO → CC=O.C[C@@H](F)[C@@H](F)CO: 0.57, 4.14
CC(O)C(=S)NC=N → CC=O.N=CNC=S: 0.76, 4.23